Lowest calculated barriers found (gas phase, no zero-point energy; reactants and products apart; machine-learned potential, ±0.5 kcal/mol)

CON1CC1F.N#CN=C=CN

| product | barrier (kcal/mol) | reaction energy (kcal/mol) | kind |
|---|---|---|---|
| CO[N+]1(/C(=C/N)[N-]C#N)CC1F | 3 | -9 | addition |
| CON1[C@H](F)C/C(=N/C#N)[C@@H]1N | 32 | -74 |  |

* * *

N=C1C=C1C(N)=S

| product | barrier (kcal/mol) | reaction energy (kcal/mol) | kind |
|---|---|---|---|
| N=C([S-])C1=CC1=[NH2+] | 25 | 14 | [1,5] hydrogen shift |
| [NH+]#CC=C=C(N)[S-] | 28 | 21 | ring opening |
| N=C(S)C1=CC1=N | 42 | 13 | [1,3] hydrogen shift |
| C=C(C#N)C(N)=S | 67 | -48 |  |

* * *

BCOC#CBr

| product | barrier (kcal/mol) | reaction energy (kcal/mol) | kind |
|---|---|---|---|
| B/C(Br)=C1\CO1 | 12 | -31 |  |
| CBC(Br)=C=O | 20 | -76 |  |
| BC1(Br)[C]OC1 | 26 | 11 |  |
| BrC1=COCB1 | 32 | -72 |  |
| B=C.O=C=CBr | 39 | -7 |  |

* * *

CC(=O)N(C(=N)S)C(C)S

| product | barrier (kcal/mol) | reaction energy (kcal/mol) | kind |
|---|---|---|---|
| C=C([O-])/[N+](=C(\N)S)C(C)S | 40 | 30 | [1,5] hydrogen shift |
| CC(=O)[NH+](C(=N)S)C(C)[S-] | 50 | 43 | [1,3] hydrogen shift |
| CC(=O)N(C#N)C(C)S.S | 54 | 13 | loss of hydrogen sulfide |
| C/C(O)=N/C(C)S.N#CS | 55 | 20 |  |
| C.CC(=O)N(C=S)C(=N)S | 86 | 14 | loss of methane |

* * *

B1[C@@H]2O[C@H]12

| product | barrier (kcal/mol) | reaction energy (kcal/mol) | kind |
|---|---|---|---|
| B=CC=O | 20 | -25 |  |

* * *

CC1=CC(=N)O1.NC1=NCSC1

| product | barrier (kcal/mol) | reaction energy (kcal/mol) | kind |
|---|---|---|---|
| CC1(NC2=NCSC2)CC(=N)O1 | 40 | -32 | addition |